Computed reactant, transition state and product (gas phase, electronic energies; ±3 kJ/mol)

CC#CCPC(C)=C(Cl)Cl → C=C=C(C)C(Cl)(Cl)C(C)=P ([3,3] sigmatropic shift)

Reactant (Å):
C -1.332 -2.354 1.514
C -1.420 -1.065 0.833
C -1.514 -0.005 0.264
C -1.571 1.275 -0.424
P 0.025 2.237 -0.399
C 1.237 0.910 -0.743
C 2.072 0.404 0.394
C 1.360 0.453 -1.993
Cl 2.470 -0.775 -2.473
Cl 0.391 1.034 -3.296
H -2.287 -2.618 1.962
H -0.583 -2.327 2.303
H -1.056 -3.140 0.812
H -2.322 1.928 0.024
H -1.847 1.140 -1.470
H 0.196 2.181 1.002
H 2.540 1.239 0.917
H 2.849 -0.279 0.061
H 1.427 -0.110 1.109

Transition state (Å), 141 kJ/mol above it:
C -0.880 -2.447 -0.181
C -0.858 -0.963 -0.137
C -1.624 -0.014 0.211
C -1.791 1.361 0.297
P 0.010 2.271 -0.405
C 1.067 0.901 -0.258
C 2.030 0.724 0.882
C 0.669 -0.234 -1.005
Cl 1.841 -1.548 -1.092
Cl -0.005 0.077 -2.610
H -1.843 -2.797 0.178
H -0.092 -2.877 0.434
H -0.734 -2.798 -1.201
H -1.827 1.776 1.301
H -2.538 1.791 -0.361
H 0.395 2.884 0.813
H 2.233 1.677 1.361
H 2.972 0.297 0.540
H 1.614 0.043 1.632

Product (Å), at 27 kJ/mol:
C -0.893 -2.256 -0.814
C -0.552 -0.855 -0.386
C -1.314 -0.169 0.428
C -2.081 0.499 1.248
P 0.911 2.555 -1.123
C 1.073 1.098 -0.299
C 1.585 0.949 1.109
C 0.683 -0.198 -0.973
Cl 2.073 -1.344 -0.841
Cl 0.376 0.028 -2.727
H -1.884 -2.519 -0.457
H -0.171 -2.966 -0.413
H -0.874 -2.335 -1.901
H -1.933 0.445 2.318
H -2.879 1.126 0.875
H 1.349 3.351 -0.033
H 1.570 1.905 1.624
H 2.609 0.576 1.092
H 0.988 0.232 1.672

Changing bonds at start, saddle and product (Å; atoms numbered as listed): C4-P5 1.86, 2.14, 4.34; C2-C8 4.24, 1.90, 1.52